Computed reactant, transition state and product (electronic energies, gas phase; machine-learned potential, ±0.7 kcal/mol)

C=CN=C=C(C)/C(C)=C(/F)Cl → C=C/N=C1\C(C)=C(C)C1(F)Cl (ring closure (ring of 4))

Start (Å)
C 1.0 0.8 3.9
C 0.7 0.9 2.6
N -0.1 -0.1 2.0
C -0.3 -0.0 0.8
C -0.7 -0.1 -0.5
C -1.9 0.7 -0.9
C 0.2 -0.8 -1.5
C 0.4 -0.1 -2.8
C 0.7 -2.0 -1.2
F 1.5 -2.6 -2.1
Cl 0.5 -2.9 0.2
H 1.6 1.5 4.4
H 0.6 -0.0 4.5
H 1.1 1.7 2.0
H -1.7 1.5 -1.6
H -2.6 -0.0 -1.5
H -2.5 1.1 -0.1
H 1.0 -0.7 -3.4
H 0.9 0.9 -2.6
H -0.5 0.2 -3.3

Saddle point (Å), 32 kcal/mol above the start
C 1.1 0.9 3.7
C 0.7 0.9 2.4
N 0.4 -0.4 1.8
C -0.0 -0.4 0.7
C -0.7 -0.0 -0.5
C -1.9 0.9 -0.6
C 0.0 -0.7 -1.5
C 0.3 -0.3 -2.9
C 0.6 -1.8 -0.8
F 1.7 -2.3 -1.3
Cl -0.4 -3.2 -0.3
H 1.3 1.8 4.2
H 1.3 -0.0 4.3
H 0.6 1.8 1.8
H -1.7 1.7 -1.4
H -2.7 0.3 -0.9
H -2.1 1.4 0.3
H 0.9 -1.1 -3.4
H 0.9 0.6 -2.9
H -0.6 -0.1 -3.4

Product (Å), -13 kcal/mol from the start
C -0.1 0.2 3.8
C -0.1 0.3 2.5
N 0.5 -0.6 1.7
C 0.4 -0.5 0.5
C -0.2 0.3 -0.6
C -1.0 1.5 -0.6
C 0.3 -0.5 -1.6
C 0.3 -0.5 -3.1
C 1.0 -1.4 -0.6
F 2.3 -1.5 -0.7
Cl 0.4 -3.1 -0.7
H -0.6 1.0 4.5
H 0.4 -0.6 4.3
H -0.6 1.2 2.0
H -1.3 1.8 -1.6
H -1.9 1.4 -0.0
H -0.5 2.4 -0.2
H -0.1 -1.5 -3.4
H 1.3 -0.4 -3.5
H -0.4 0.3 -3.5

Bond lengths, start to saddle to product (Å; atoms in order): C4–C9 2.99, 2.15, 1.53


CCCC(Cl)CCl → CC/C=C/CCl.Cl (loss of hydrogen chloride)

Start (Å)
C 0.2 -0.1 0.2
C -0.8 1.1 0.1
Cl -2.5 0.6 0.2
C 0.1 -1.1 -0.9
C 1.0 -2.2 -0.8
C -0.6 2.1 1.2
Cl 1.0 2.9 1.0
H 1.2 0.3 0.3
H -0.1 -0.6 1.2
H -0.7 1.6 -0.9
H -1.0 -1.5 -1.0
H 0.3 -0.6 -1.9
H 1.0 -2.9 -1.6
H 0.8 -2.8 0.1
H 2.1 -1.9 -0.7
H -1.4 2.9 1.1
H -0.6 1.7 2.2

Saddle point (Å), 58 kcal/mol above the start
C 0.3 0.0 0.1
C -0.6 1.1 0.0
Cl -2.4 -0.1 1.3
C 0.5 -0.9 -1.1
C 0.9 -2.3 -0.6
C -0.6 2.2 1.0
Cl 0.5 3.4 0.2
H 1.1 0.1 0.8
H -0.7 -0.3 0.7
H -1.3 1.2 -0.8
H -0.4 -0.9 -1.7
H 1.3 -0.5 -1.7
H 1.0 -3.0 -1.5
H 0.0 -2.7 -0.0
H 1.8 -2.3 -0.0
H -1.5 2.7 1.1
H -0.1 2.0 1.9

Product (Å), 16 kcal/mol from the start
C 0.6 0.2 -0.1
C -0.2 1.2 -0.2
Cl -2.5 -0.7 1.8
C 0.7 -0.9 -1.2
C 0.5 -2.3 -0.6
C -0.2 2.3 0.9
Cl 0.2 3.9 0.2
H 1.3 0.1 0.7
H -1.5 -0.3 1.0
H -0.9 1.3 -1.0
H -0.1 -0.7 -1.9
H 1.6 -0.9 -1.7
H 0.5 -3.1 -1.3
H -0.5 -2.4 -0.1
H 1.2 -2.5 0.2
H -1.2 2.4 1.3
H 0.5 2.1 1.7

Changing bonds at start, saddle and product (Å; atoms numbered as listed): C1–H9 1.09, 1.24, 2.48; C2–Cl3 1.80, 2.58, 3.55; Cl3–H9 2.87, 1.89, 1.28


C/C=N\C(F)=C1\NC(C)O1 → C\C=N/C(F)=C([O-])/[NH+]=C\C (ring opening)

Start (Å)
C -2.4 -2.8 -1.0
C -2.3 -1.9 0.2
N -1.5 -1.0 0.5
C -0.4 -0.7 -0.3
F -0.1 -1.3 -1.4
C 0.5 0.3 0.1
N 1.6 0.8 -0.5
C 1.8 1.6 0.8
C 1.9 3.1 0.6
O 0.5 1.1 1.2
H -1.5 -3.5 -1.0
H -3.3 -3.4 -1.0
H -2.3 -2.2 -1.9
H -3.1 -2.0 0.9
H 2.4 0.2 -0.8
H 2.5 1.2 1.4
H 1.1 3.4 -0.0
H 2.8 3.4 0.2
H 1.8 3.5 1.6

Saddle point (Å), 33 kcal/mol above the start
C -2.4 -2.6 -1.2
C -2.3 -2.0 0.2
N -1.4 -1.1 0.6
C -0.3 -0.7 -0.1
F 0.0 -1.2 -1.3
C 0.5 0.3 0.4
N 1.7 0.6 -0.1
C 2.2 1.6 0.7
C 1.7 3.0 0.5
O 0.3 1.1 1.4
H -1.8 -3.5 -1.3
H -3.4 -2.8 -1.4
H -2.1 -1.9 -2.0
H -3.0 -2.2 0.9
H 2.3 -0.2 -0.3
H 3.1 1.4 1.1
H 0.8 3.1 -0.0
H 2.5 3.5 -0.0
H 1.6 3.5 1.5

Product (Å), 3 kcal/mol from the start
C -2.0 -3.0 -1.0
C -2.4 -1.9 -0.0
N -1.8 -0.9 0.3
C -0.6 -0.5 -0.0
F 0.2 -1.3 -0.9
C -0.0 0.7 0.4
N 1.3 0.8 -0.2
C 2.2 1.8 0.0
C 2.0 3.0 0.9
O -0.4 1.6 1.2
H -1.1 -3.5 -0.6
H -2.8 -3.7 -1.2
H -1.7 -2.6 -2.0
H -3.4 -2.1 0.4
H 1.6 0.1 -0.8
H 3.1 1.7 -0.5
H 1.0 3.4 0.8
H 2.8 3.7 0.7
H 2.1 2.7 2.0

Bond lengths, start to saddle to product (Å; atoms in order): C8–O10 1.46, 2.05, 2.84